Loss of ethanol, calculated barrier and reaction energy (gas phase, no zero-point energy; products apart; closed-shell steps only; from a machine-learned potential)

barrier, reaction energy in kJ/mol
CCOC1(O)COOC1=O | CCO.O=C1COOC1=O | 213 ± 2 | 83 ± 2
CCOC(C)C(C)(C)F | C=CC(C)(C)F.CCO | 297 ± 3 | 82 ± 3
C=C(COC)OCC | C=C=COC.CCO | 364 ± 1 | 136 ± 1
CCON(C)C(OC=O)SC | C/N=C(\OC=O)SC.CCO | 311 ± 3 | -93 ± 3
OCCN(O)CBr | CCO.O=NCBr | 483 ± 2 | 116 ± 2
C=C(COC)OCC | C#CCOC.CCO | 340 ± 1 | 151 ± 1